Calculated reaction path (gas phase, electronic energies; machine-learned potential, ±0.6 kcal/mol)

C=C(N)[C@H]1CC[SiH2][C@H]1Cl → CC(=N)[C@H]1CC[SiH2][C@H]1Cl ([1,3] hydrogen shift)

Start (Å)
C -0.9 -2.2 1.5
C -1.0 -1.4 0.5
N -1.9 -1.5 -0.5
C 0.1 -0.3 0.3
C 0.6 -0.2 -1.2
C 1.7 0.9 -1.2
Si 1.1 2.2 0.1
C -0.3 1.1 0.7
Cl -1.8 1.7 -0.1
H -0.1 -2.2 2.2
H -1.6 -3.0 1.7
H -2.7 -2.1 -0.3
H -2.3 -0.6 -0.9
H 0.9 -0.6 0.9
H 1.0 -1.2 -1.5
H -0.2 0.0 -1.8
H 2.7 0.5 -0.9
H 1.8 1.3 -2.2
H 2.1 2.3 1.2
H 0.7 3.5 -0.4
H -0.6 1.1 1.8

Saddle point (Å), 62.8 kcal/mol above the start
C -1.3 -2.1 1.5
C -0.9 -1.4 0.3
N -1.7 -1.9 -0.6
C 0.1 -0.3 0.2
C 0.6 -0.1 -1.3
C 1.7 1.0 -1.2
Si 1.1 2.2 0.2
C -0.3 1.0 0.8
Cl -1.8 1.5 0.1
H -0.6 -2.3 2.3
H -2.2 -1.7 1.9
H -2.1 -2.7 0.3
H -1.9 -1.3 -1.5
H 1.0 -0.7 0.8
H 1.0 -1.0 -1.7
H -0.2 0.2 -1.9
H 2.7 0.6 -1.0
H 1.8 1.5 -2.2
H 2.1 2.3 1.2
H 0.6 3.5 -0.2
H -0.4 0.9 1.8

Product (Å), -3.8 kcal/mol from the start
C -1.4 -1.9 1.5
C -1.0 -1.5 0.1
N -1.5 -2.1 -0.9
C 0.1 -0.4 0.1
C 0.6 -0.0 -1.3
C 1.6 1.1 -1.2
Si 1.0 2.1 0.3
C -0.3 0.9 0.8
Cl -1.9 1.4 0.2
H -0.6 -2.1 2.1
H -2.0 -1.1 1.9
H -2.0 -2.8 1.4
H -1.1 -1.7 -1.8
H 1.0 -0.8 0.6
H 1.0 -0.9 -1.9
H -0.3 0.3 -1.9
H 2.6 0.7 -1.0
H 1.7 1.7 -2.1
H 2.1 2.2 1.3
H 0.5 3.4 -0.0
H -0.4 0.7 1.9

Bond lengths, start to saddle to product (Å; atoms in order): N3–H12 1.01, 1.29, 2.48; C1–H12 2.55, 1.53, 1.09


CC#CN1CC=NCC1 → C=CN1CCN=C=C1C ([3,3] sigmatropic shift)

Start (Å)
C 0.6 -3.4 -0.1
C 0.3 -2.0 -0.4
C 0.1 -0.8 -0.7
N -0.1 0.4 -1.0
C 1.0 1.4 -0.8
C 1.0 2.0 0.6
N 0.0 1.9 1.5
C -1.2 1.2 1.1
C -1.4 1.0 -0.4
H 0.2 -3.7 0.9
H 0.2 -4.1 -0.8
H 1.7 -3.6 -0.1
H 0.9 2.2 -1.5
H 1.9 0.8 -0.9
H 1.8 2.6 0.9
H -1.1 0.2 1.6
H -2.0 1.7 1.5
H -1.6 1.9 -0.9
H -2.2 0.3 -0.6

Saddle point (Å), 57.1 kcal/mol above the start
C 0.8 -2.5 1.0
C 0.4 -1.5 0.1
C 0.1 -1.0 -1.0
N -0.3 0.1 -1.7
C 0.9 1.8 -0.9
C 1.2 1.1 0.3
N 0.2 0.5 1.0
C -1.1 0.8 0.6
C -1.5 0.5 -0.9
H 0.4 -2.4 2.0
H 0.6 -3.5 0.7
H 1.9 -2.5 1.2
H -0.0 2.3 -1.0
H 1.7 2.1 -1.5
H 2.2 0.9 0.6
H -1.8 0.3 1.2
H -1.3 1.9 0.7
H -1.9 1.4 -1.4
H -2.2 -0.3 -1.0

Product (Å), +20.1 kcal/mol from the start
C 0.9 -2.2 1.1
C 0.4 -1.2 0.2
C -0.1 -1.3 -1.1
N -0.7 -0.6 -1.9
C 1.2 2.3 -0.3
C 1.3 1.0 0.1
N 0.2 0.2 0.5
C -1.2 0.6 0.3
C -1.7 0.2 -1.1
H 0.3 -2.2 2.1
H 0.8 -3.2 0.7
H 1.9 -2.0 1.4
H 0.3 2.8 -0.5
H 2.1 2.8 -0.6
H 2.2 0.6 0.3
H -1.8 0.1 1.0
H -1.2 1.7 0.4
H -2.0 1.0 -1.8
H -2.7 -0.4 -1.0

Changing bonds at start, saddle and product (Å; atoms numbered as listed): N4–C5 1.46, 2.26, 3.79; C2–N7 4.34, 2.23, 1.44